Isomers by computed energy, kcal/mol (gas phase, no zero-point energy; best shapes found; ±0.6 kcal/mol)

isomer,energy
CC(=O)O/N=C/Br,0.0
CC(=O)/C(Br)=N\O,6.0
C/C(O)=C(\Br)N=O,17.5
CC1(O)ON=C1Br,19.7
CC(=O)/[N+]([O-])=C\Br,21.1
CC(=O)C(Br)N=O,21.6

---

isomer,energy
COB1COC=C/C1=C(\C)O,0.0
C=C(O)C1=CCOCB1OC,12.5
COB1COCCC12CC2=O,26.8
C=[O+][B-]1=C(C(=C)O)CCOC1,57.8

---

isomer,energy
C=CC/C=C(\Br)C(C)C,0.0
CC(C)/C(Br)=C/C1CC1,4.2
CCC=C=C(Br)C(C)C,9.5

---

isomer,energy
CCC(C)(S)CCCN,0.0
CCCC(C)(S)CCN,0.1
CCC(C)(CS)CCN,0.8